Lowest calculated barriers found (gas phase, electronic energies; relative to separate molecules; ±0.8 kcal/mol)

product, barrier, reaction energy (kcal/mol)

BrC1=C[C@@H]2N[C@H]12.CCC=C=N
C/C=C/C(=N)[C@@]1(Br)C[C@@H]2N[C@@H]21	27.5	-49.7  (addition)
CC/C=C(\N)C1(Br)C=[C-][NH+]=C1	66.7	-30.6